[R]CC(C)([O-])OC ([1,3] hydrogen shift): calculated barriers against R (gas phase, electronic energies; closed-shell steps only; lowest routes found)

R = dimethylphosphino: COC(C)([O-])CP(C)C → [CH2-]C(O)(CP(C)C)OC

barrier, reaction energy (eV)
carboxy: 2.15 ± 0.02, +1.59 ± 0.02
methoxy: 2.02 ± 0.01, +1.50 ± 0.01
4-chlorophenyl: 2.06 ± 0.04, +1.53 ± 0.04
ethyl: 1.97 ± 0.01, +1.43 ± 0.01
bromo: 2.12 ± 0.02, +1.64 ± 0.02
trifluoromethoxy: 2.06 ± 0.03, +1.48 ± 0.03
propargyl: 2.21 ± 0.02, +1.49 ± 0.02
4-pyridyl: 2.07 ± 0.04, +1.52 ± 0.04
cyano: 2.08 ± 0.02, +1.53 ± 0.02
carbamoyl: 2.23 ± 0.03, +1.77 ± 0.03
acetoxy: 2.04 ± 0.02, +1.46 ± 0.02
methylthio: 2.02 ± 0.03, +1.41 ± 0.02
methylsulfinyl: 2.21 ± 0.03, +1.66 ± 0.03
4-(trifluoromethyl)phenyl: 2.14 ± 0.05, +1.52 ± 0.05
hydroxymethyl: 2.10 ± 0.01, +1.68 ± 0.01
H: 1.96 ± 0.01, +1.40 ± 0.01
aminomethyl: 2.02 ± 0.02, +1.55 ± 0.02
phenyl: 2.05 ± 0.02, +1.52 ± 0.02
acetamido: 2.15 ± 0.03, +1.59 ± 0.03
2-furyl: 2.04 ± 0.02, +1.52 ± 0.02
allyl: 2.02 ± 0.02, +1.47 ± 0.02
dimethylphosphino: 2.02 ± 0.03, +1.52 ± 0.03
methyl: 1.97 ± 0.01, +1.41 ± 0.01
difluoromethyl: 2.06 ± 0.03, +1.55 ± 0.03
phenoxy: 2.04 ± 0.02, +1.53 ± 0.02
fluoromethyl: 2.00 ± 0.02, +1.48 ± 0.02
tert-butyl: 2.02 ± 0.02, +1.53 ± 0.02
2-oxopropyl: 2.10 ± 0.02, +1.59 ± 0.02
4-fluorophenyl: 2.06 ± 0.04, +1.53 ± 0.04
chloromethyl: 2.01 ± 0.02, +1.48 ± 0.02
2-thienyl: 2.11 ± 0.03, +1.57 ± 0.03
vinyl: 2.04 ± 0.01, +1.48 ± 0.01
ethynyl: 2.05 ± 0.01, +1.51 ± 0.01
methylsulfonyl: 2.17 ± 0.03, +1.72 ± 0.03
carboxymethyl: 2.07 ± 0.02, +1.50 ± 0.02
trifluoromethyl: 2.02 ± 0.03, +1.50 ± 0.03
isopropyl: 2.02 ± 0.02, +1.50 ± 0.02
amino: 2.00 ± 0.02, +1.47 ± 0.02
trimethylsilyl: 2.20 ± 0.03, +1.71 ± 0.03
oxiranyl: 2.14 ± 0.02, +1.55 ± 0.02
propynyl: 2.07 ± 0.02, +1.50 ± 0.02
4-cyanophenyl: 2.07 ± 0.04, +1.52 ± 0.04
chloro: 2.09 ± 0.02, +1.47 ± 0.02
dimethylamino: 2.08 ± 0.03, +1.57 ± 0.03
acetyl: 2.09 ± 0.02, +1.57 ± 0.02
cyanomethyl: 2.12 ± 0.03, +1.63 ± 0.03
methoxymethyl: 1.99 ± 0.02, +1.47 ± 0.02
benzyl: 2.01 ± 0.02, +1.48 ± 0.02
4-methylphenyl: 2.22 ± 0.02, +1.64 ± 0.02
formyl: 2.06 ± 0.01, +1.50 ± 0.01
fluoro: 2.08 ± 0.02, +1.46 ± 0.02
methoxycarbonyl: 2.15 ± 0.02, +1.60 ± 0.02
2-hydroxyethyl: 2.44 ± 0.02, +1.78 ± 0.02
cyclopropyl: 2.13 ± 0.02, +1.54 ± 0.02
hydroxy: 2.15 ± 0.01, +1.71 ± 0.01